[1,5] shift of a group: 10 computed examples (gas phase, no zero-point energy; closed-shell steps only)

(barrier, reaction energy; kJ/mol)
C#C/N=C(/C)C(N)ON | C/C(=C/N)N=C=CON | 233 ± 3 | -13 ± 3
CC1(CCl)N=CC=C1O | Cn1ccc(O)c1CCl | 245 ± 3 | -14 ± 3
S=C=C(Cl)/N=C1\NO1 | O=C1N=C(Cl)C(=S)N1 | 43 ± 9 | -447 ± 2
C=C/C(F)=C(\F)OC#N | N#CC/C=C(/F)C(=O)F | 298 ± 9 | -198 ± 3
CC1(F)C=CC(ON)=N1 | CC1=NC(ON)=CC1F | 176 ± 3 | +58 ± 3
CC1(O)C=CC=N1 | CC1C=CN=C1O | 151 ± 2 | -38 ± 2
C#C/N=C(/C)C(N)ON | C/C(=C\N)N=C=CON | 254 ± 3 | +11 ± 3
C/C(N=N)=N/CS | C=N/C(C)=N\NS | 159 ± 2 | +21 ± 2
CC1(O)C=CC=N1 | CC1=NC=CC1O | 180 ± 2 | +17 ± 2
C#Cc1nc(=S)[nH][nH]1 | C#CC(=N)/N=C1\NS1 | 179 ± 2 | +124 ± 2